Calculated reactions, lowest barriers found (electronic energies, gas phase; products apart)

**CCC1(C#N)CCS1**

| product | barrier (kcal/mol) | reaction energy (kcal/mol) | kind |
|---|---|---|---|
| CCC1=C=NSCC1 | 54 ± 2 | 43 ± 1 | [1,3] shift of a group |
| C=C.CCC(=S)C#N | 61 ± 2 | 29 ± 1 | retro-[2+2] cycloaddition |
| C=C.N=C=C1CCS1 | 73 ± 1 | 57 ± 1 | loss of ethylene |
| CCC(=C=N)CC=S | 84 ± 2 | 28 ± 1 |  |